Easiest calculated reactions found for O=CCc1ccc(Cl)cc1, by partner (electronic energies, gas phase; relative to separate molecules)

| partner | products | barrier (eV) | reaction energy (eV) |
|---|---|---|---|
| formonitrile oxide | Clc1ccc(CC2OC=NO2)cc1 | 0.60 ± 0.04 | -1.63 ± 0.04 |
| hydrogen sulfide | OC(S)Cc1ccc(Cl)cc1 | 1.58 ± 0.03 | -0.55 ± 0.03 |
| methyl vinyl ether | CO[C@H]1C[C@@]2(CC=O)C=C[C@]1(Cl)C=C2 | 1.72 ± 0.04 | 0.21 ± 0.04 |
| cyclopentadiene | O=C[C@H](c1ccc(Cl)cc1)[C@H]1C=CCC1 | 1.73 ± 0.10 | -0.85 ± 0.05 |
| vinyl alcohol | O=CCC1=CC=C(Cl)C(CC=O)C1 | 1.90 ± 0.04 | -0.01 ± 0.04 |